Easiest reactions found, calculated (electronic energies, gas phase; products apart; closed-shell steps only; ±0.6 kcal/mol)

Reactions of CP(C)C1C=CC(S(C)=O)C=C1

| product | barrier (kcal/mol) | reaction energy (kcal/mol) |
|---|---|---|
| [CH2-][S+](O)C1C=CC(P(C)C)C=C1 | 51 | 29 |

* * *

Reactions of CC1CCC(N)=CN1

| product | barrier (kcal/mol) | reaction energy (kcal/mol) |
|---|---|---|
| C=C(N)C=N.C=CC | 60 | 34 |
| C=CCCC(N)C=N | 68 | 19 |
| CC1CCC([NH3+])=[C-]N1 | 69 | 62 |
| C=CCC/C(N)=C\N | 72 | 20 |
| C=C(N)CNC(=C)C | 92 | 15 |
| CCC(C)NC=C=N | 112 | 32 |

* * *

Reactions of CC=C=C(C)N(C=O)C=O

| product | barrier (kcal/mol) | reaction energy (kcal/mol) |
|---|---|---|
| C/C=C(C=O)/C(C)=N/C=O | 46 | -4 |
| CC#CC(C)O/C=N\C=O | 60 | 22 |
| CC#CCC.O=C=NC=O | 69 | 11 |

* * *

Reactions of CP1=[NH+]CCC=1[O-]

| product | barrier (kcal/mol) | reaction energy (kcal/mol) |
|---|---|---|
| C=PC(=O)CCN | 56 | 27 |
| CPNCC=C=O | 71 | 25 |
| CP1NCC=C1O | 72 | 9 |
| CP1N2CCC21O | 82 | 39 |

* * *

Reactions of C=C[C@]1(C)C[C@@H]1CC

| product | barrier (kcal/mol) | reaction energy (kcal/mol) |
|---|---|---|
| C/C=C\C/C(C)=C\C | 38 | -6 |

* * *

Reactions of C[BH-]1[OH+]CCC1=S

| product | barrier (kcal/mol) | reaction energy (kcal/mol) |
|---|---|---|
| C.S=C1BOCC1 | 33 | -17 |
| C[B-]12[OH+]CCC1S2 | 34 | -15 |
| C=C.C[BH-](O)C#[S+] | 40 | 28 |
| CBOCCC=S | 46 | -22 |
| CB1OCCC1S | 53 | -48 |
| C[BH-]1[OH+]CC=C1S | 58 | 0 |

* * *

Reactions of CP(C)[C@@H]1C=C[C@@H](CC(=O)O)C=C1

| product | barrier (kcal/mol) | reaction energy (kcal/mol) |
|---|---|---|
| CP(C)[C@H]1[C@H]2C=C(CC(=O)O)C[C@H]21 | 66 | 11 |

* * *

Reactions of C[BH-](C)C(C)(N)C#[O+]

| product | barrier (kcal/mol) | reaction energy (kcal/mol) |
|---|---|---|
| CBC(C)(N)C(C)=O | 21 | -23 |